Calculated reaction energies (gas phase, electronic energies; reactants and products apart; machine-learned potential)

Start: C=C(CS)C/N=C\C
  C=C1CNC(C)SC1   reaction energy -18 ± 1 kcal/mol
  CC1C/C(=C\S)CN1   reaction energy -15 ± 1 kcal/mol
  C#CCS.C=NCC   reaction energy +40 ± 1 kcal/mol
  C=C1CSN(CC)C1   reaction energy -2 ± 1 kcal/mol
Start: O=NC(=O)O[C]C1=CC1
  C#CC(=C)OC(=O)N=O   reaction energy -71 ± 2 kcal/mol
  O=NC1(O)O[C]C12C=C2   reaction energy +1 ± 2 kcal/mol
Start: C[SiH]1NC(=C=S)C(=O)S1
  C[Si](=S)NC(=C=S)C=O   reaction energy +7 ± 1 kcal/mol
  C[Si](=S)NC(=C=O)C=S   reaction energy +7 ± 1 kcal/mol
  C[SiH]1N=C(C=S)C(=O)S1   reaction energy -1 ± 1 kcal/mol
  C.O=C1S[SiH]=NC1=C=S   reaction energy +47 ± 1 kcal/mol
Start: NC1=CC1(O)O.O=CSN=C=S
  O=CNC1=CC1(O)O.S=C=NS   reaction energy -5 ± 1 kcal/mol